Computed reactions, easiest found (gas phase, no zero-point energy; relative to separate molecules; ±4 kJ/mol)

# C#CC/C=C/S.CS/C(S)=N/Cl

| product | barrier (kJ/mol) | reaction energy (kJ/mol) |
|---|---|---|
| C#CCCC(S)N(Cl)C(=S)SC | 107 | -87 |
| C=C(C/C=C/S)N(Cl)C(=S)SC | 111 | -145 |
| C#CC[C@H](C=S)[C@](S)(NCl)SC | 112 | -24 |
| C#CC/C=C/SC(S)(NCl)SC | 152 | -17 |
| C#C/C=C\[C@H](S)[C@](S)(NCl)SC | 167 | -30 |
| C=C(C/C=C/S)S/C(=N\Cl)SC | 237 | -144 |